Calculated start, saddle point and product (electronic energies, gas phase; ±0.6 kcal/mol)

CC(C)(N)C1=C(N)C1 → C.C/C(N)=C1\CC1=N (loss of methane)

Start (Å)
C 0.891 0.851 1.311
C 0.783 0.325 -0.122
C 0.824 1.482 -1.114
N 1.878 -0.590 -0.477
C -0.494 -0.420 -0.261
C -1.571 -0.945 0.235
N -2.388 -1.279 1.283
C -1.367 -1.209 -1.217
H 0.869 0.021 2.019
H 0.067 1.527 1.542
H 1.829 1.393 1.444
H 1.788 1.991 -1.058
H 0.686 1.110 -2.126
H 0.042 2.206 -0.890
H 1.885 -1.378 0.161
H 2.766 -0.114 -0.370
H -3.348 -1.441 1.027
H -2.297 -0.693 2.096
H -1.982 -0.682 -1.946
H -1.047 -2.198 -1.542

Saddle point (Å), 69.7 kcal/mol above the start
C -0.055 0.983 1.604
C 0.844 -0.182 -0.418
C 1.217 1.018 -1.229
N 1.873 -0.741 0.306
C -0.210 -1.001 -0.845
C -1.335 -1.370 -0.208
N -1.717 -1.160 1.048
C -1.522 -0.851 -1.592
H 0.536 0.438 2.341
H -0.892 1.495 2.084
H 0.555 1.720 1.092
H 1.840 1.700 -0.652
H 1.784 0.697 -2.103
H 0.328 1.547 -1.560
H 1.608 -1.542 0.858
H 2.416 -0.075 0.835
H -2.703 -0.972 1.161
H -1.060 -0.329 1.385
H -1.976 0.132 -1.721
H -1.717 -1.554 -2.392

Product (Å), +5.3 kcal/mol from the start
C -0.159 0.854 2.732
C 0.904 -0.106 -0.880
C 1.510 0.663 -2.010
N 1.780 -0.531 0.094
C -0.397 -0.422 -0.840
C -1.472 -1.063 -0.220
N -1.900 -1.720 0.780
C -1.722 -0.411 -1.555
H 0.714 0.629 3.340
H -0.817 1.518 3.288
H 0.150 1.343 1.812
H 2.013 1.556 -1.637
H 2.251 0.053 -2.526
H 0.742 0.963 -2.716
H 1.359 -0.870 0.943
H 2.594 0.038 0.242
H -2.888 -1.935 0.655
H -0.690 -0.063 2.489
H -2.299 0.508 -1.575
H -1.855 -1.052 -2.421

Changing bonds at start, saddle and product (Å; atoms numbered as listed): C1–C2 1.53, 2.50, 3.89; N7–H18 1.01, 1.11, 2.67; C1–H18 3.63, 1.67, 1.09